Computed reactions, easiest found (gas phase, electronic energies; relative to separate molecules; machine-learned potential, ±0.8 kcal/mol)

Reactant: C=C/C=C/OC.N/C=C/CCl
Product: CO[C@@H]1C=CC[C@@H](N)[C@@H]1CCl
Reaction energy: -36.0 kcal/mol
Barrier: 29.0 kcal/mol

Reactant: C=C/C=C/OC.N/C=C/CCl
Product: CO/C=C/[C@@H](C)[C@H](N)/C=C\Cl
Reaction energy: -16.3 kcal/mol
Barrier: 36.5 kcal/mol